Computed reactions and their energies (gas phase, electronic energies; products apart; closed-shell steps only)

# CO[C@H]1C[C@@]12CS2
→ COC1C=C1CS: energy change 0.66 ± 0.02 eV


# C=C1ONC/C1=C/CS
→ CC1=C(/C=C/S)CNO1: energy change -0.31 ± 0.03 eV
→ CC1=C(/C=C\S)CNO1: energy change -0.27 ± 0.03 eV
→ C1CC2=C(CS1)ONC2: energy change -0.81 ± 0.03 eV
→ C=C1ONC[C@H]1[C@H]1CS1: energy change -0.11 ± 0.03 eV


# CON(C)C(=O)Cl
→ C/N=C(/O)Cl.C=O: energy change -0.43 ± 0.02 eV
→ C/N=C(\O)Cl.C=O: energy change -0.28 ± 0.02 eV
→ COC(=O)N(C)Cl: energy change -0.77 ± 0.02 eV
→ C=NC(=O)Cl.CO: energy change -0.43 ± 0.02 eV


# CC(=O)C1=C(O)CC1
→ C/C(O)=C1\CCC1=O: energy change -0.14 ± 0.01 eV
→ C=C(O)C(=C)C(C)=O: energy change 0.02 ± 0.01 eV
→ C.O=C=C1CCC1=O: energy change 0.76 ± 0.01 eV
→ C=C(O)C1=C(O)CC1: energy change 0.59 ± 0.01 eV
→ CCC(=C=O)C(C)=O: energy change -0.44 ± 0.01 eV


# C[C@H]1CC[C@](C)(O)N1
→ CC(=O)CCC(C)N: energy change 0.12 ± 0.02 eV
→ CC1=NC(C)CC1.O: energy change 0.29 ± 0.02 eV
→ CCC(C)NC(C)=O: energy change -0.45 ± 0.02 eV
→ CCC(C)/N=C(/C)O: energy change 0.18 ± 0.02 eV
→ C.CC1CCC(=O)N1: energy change -0.29 ± 0.02 eV


# CC[C@H]1CCN[C@@H]1F
→ CCC1=CNCC1.F: energy change 0.75 ± 0.02 eV
→ C=N[C@H](F)[C@H](C)CC: energy change 0.65 ± 0.02 eV